Computed reactions, easiest found (gas phase, no zero-point energy; reactants and products apart)

reaction, barrier, reaction energy (kJ/mol)
C=CC(S)SC.CB(S)CCN -> CB(S)CCN.CSC(C)C=S | 218 ± 4 | -22 ± 4
C=CC(S)SC.CB(S)CCN -> CS[C@H](S)[C@H](C)NCCB(C)S | 247 ± 4 | -90 ± 4
C=CC(S)SC.CB(S)CCN -> CS[C@H](S)CC[C@H](CN)B(C)S | 338 ± 4 | -98 ± 4
C=C([O-])/[S+]=C(/C=O)N=S -> CC(=O)SC(=C=O)N=S | 35 ± 9 | -126 ± 9